Computed reactant, transition state and product (electronic energies, gas phase; ±0.03 eV)

O=NO[C@@]12CC=N[C@@H](C1)O2 → O=NOC1CC(=O)CC=N1

Start (Å)
O 0.9 3.4 1.5
N 0.3 2.4 1.3
O 1.0 1.6 0.4
C 0.3 0.5 0.0
C 1.1 -0.5 -0.8
C 0.2 -1.6 -1.3
N -1.1 -1.6 -1.0
C -1.5 -0.5 -0.2
C -0.6 -0.3 1.0
O -0.9 0.8 -0.7
H 1.9 -0.9 -0.3
H 1.5 0.1 -1.7
H 0.6 -2.4 -1.9
H -2.6 -0.4 -0.1
H -0.2 -1.2 1.5
H -1.0 0.3 1.8

Saddle point (Å), 0.97 eV above the start
O -0.2 3.3 0.1
N -0.5 2.4 0.8
O 1.2 1.4 0.8
C 0.6 0.3 0.4
C 1.3 -0.5 -0.7
C 0.2 -1.4 -1.3
N -1.0 -1.4 -1.0
C -1.3 -0.3 -0.0
C -0.4 -0.4 1.2
O -0.8 0.9 -0.5
H 2.1 -1.1 -0.2
H 1.7 0.1 -1.5
H 0.6 -2.2 -2.0
H -2.4 -0.3 0.1
H -0.2 -1.4 1.5
H -0.8 0.2 2.0

Product (Å), -0.80 eV from the start
O -2.4 2.6 -1.4
N -2.4 1.6 -0.8
O 2.1 0.9 1.3
C 1.3 0.1 0.8
C 1.6 -0.6 -0.5
C 0.4 -1.2 -1.1
N -0.8 -1.0 -0.9
C -1.1 -0.1 0.2
C -0.1 -0.1 1.3
O -1.1 1.2 -0.4
H 2.3 -1.4 -0.3
H 2.1 0.1 -1.2
H 0.6 -1.9 -2.0
H -2.1 -0.3 0.6
H -0.1 -1.1 1.8
H -0.3 0.7 2.1

Changing bonds at start, saddle and product (Å; atoms numbered as listed): N2-O3 1.46, 2.02, 5.06; C4-O10 1.44, 1.80, 2.86; N2-O10 2.89, 2.05, 1.44


NCC(=O)[O-] → [O-]C1(O)CN1

Start (Å)
C -0.3 -0.0 0.5
C -0.6 0.3 -1.0
O -1.8 0.1 -1.4
O 0.4 0.6 -1.7
N 1.1 -0.2 0.8
H -0.7 0.8 1.0
H -0.8 -0.9 0.8
H 1.6 0.3 0.0
H 1.4 -1.1 0.6

Saddle point (Å), 2.36 eV above the start
C -0.4 0.1 0.8
C -0.3 0.0 -0.7
O -0.9 -0.7 -1.5
O 0.4 1.2 -1.3
N 0.9 -0.6 0.4
H -0.2 1.0 1.3
H -1.2 -0.6 1.2
H 1.3 1.1 -0.8
H 0.7 -1.6 0.3

Product (Å), +2.32 eV from the start
C -0.4 0.1 0.8
C -0.2 -0.0 -0.7
O -0.9 -0.8 -1.5
O 0.4 1.2 -1.3
N 0.9 -0.6 0.3
H -0.2 1.0 1.3
H -1.2 -0.6 1.2
H 1.3 1.2 -0.9
H 0.7 -1.6 0.3

Bond lengths, start to saddle to product (Å; atoms in order): N5-H8 1.02, 2.16, 2.18; C2-N5 2.54, 1.74, 1.55; O4-H8 2.13, 0.96, 0.96


CC(C=O)C1(Cl)CC1 → C=C(CCl)C(C)C=O

Start (Å)
C -0.6 0.8 -1.7
C 0.1 -0.3 -0.9
C -0.9 -1.3 -0.4
O -0.7 -2.5 -0.4
C 0.8 0.3 0.3
Cl 2.0 1.5 -0.1
C 1.0 -0.5 1.6
C 0.0 0.6 1.6
H -1.4 1.3 -1.1
H -1.1 0.3 -2.6
H 0.1 1.5 -2.1
H 0.8 -0.8 -1.5
H -1.9 -0.9 -0.1
H 0.7 -1.5 1.6
H 2.0 -0.3 2.1
H -1.0 0.4 1.7
H 0.3 1.6 2.1

Saddle point (Å), 2.44 eV above the start
C -0.8 0.7 -1.6
C -0.1 -0.3 -0.7
C -1.1 -1.4 -0.3
O -0.8 -2.6 -0.2
C 0.6 0.2 0.5
Cl 2.3 1.3 -0.4
C 1.4 -0.6 1.3
C -0.1 1.0 1.4
H -1.6 1.2 -1.0
H -1.2 0.3 -2.5
H -0.1 1.5 -1.9
H 0.7 -0.9 -1.3
H -2.1 -1.0 0.0
H 1.6 -1.7 1.0
H 1.9 -0.2 2.1
H -1.1 1.3 1.2
H 0.4 1.4 2.3

Product (Å), -0.37 eV from the start
C -1.1 0.7 -1.4
C -0.2 -0.3 -0.7
C -0.9 -1.5 -0.3
O -0.4 -2.6 -0.3
C 0.4 0.3 0.5
Cl 3.1 -0.0 -0.1
C 1.7 -0.4 1.0
C -0.1 1.3 1.3
H -2.0 0.9 -0.8
H -1.5 0.3 -2.4
H -0.6 1.6 -1.7
H 0.6 -0.6 -1.4
H -1.9 -1.3 0.1
H 1.6 -1.5 1.0
H 2.0 -0.1 2.0
H -1.0 1.8 0.9
H 0.4 1.7 2.2

Changing bonds at start, saddle and product (Å; atoms numbered as listed): C5-Cl6 1.77, 2.27, 2.71; C7-C8 1.51, 2.27, 2.46; Cl6-C7 2.76, 2.73, 1.80